Calculated reactions (electronic energies, gas phase; closed-shell steps only; machine-learned potential)

CC([NH:1]C/C(=N\O)C(C)C)=[O:2] → C/C(=[N:1]\C/C(=N\O)C(C)C)[OH:2] ([1,3] hydrogen shift): broken N1-H3; formed O2-H3; activation energy 208 ± 3 kJ/mol

CC(C)/C(C[NH:2][C:3](C)=O)=N/[OH:1] → CC(C)/C(C[NH2:2])=N/[O:1][C:3](C)=O (rearrangement): broken O1-H4, N2-C3; formed O1-C3, N2-H4; activation energy 234 ± 3 kJ/mol

C[CH:2](C)/C(CN[C:3](C)=[O:4])=[N:1]/O → C[C:2](C)=C1CN[C:3](C)([OH:4])[N:1]1O (rearrangement): broken C2-H5; formed N1-C3, O4-H5; activation energy 274 ± 3 kJ/mol

CC(C)/C(C[NH:1][C:2](=O)[CH3:3])=N/O → CC(C)/C(C[NH2:1])=N/O.O=[C:2]=[CH2:3] (loss of ketene): broken N1-C2, C3-H4; formed N1-H4; activation energy 330 ± 3 kJ/mol

CC(C)/C(C[NH:1][C:2](=O)[CH3:3])=N/O → CC(C)/C(C[N:1]=[C:2]=O)=N/O.[CH4:3] (loss of methane): broken N1-H4, C2-C3; formed C3-H4; activation energy 372 ± 3 kJ/mol

NC/[C:1](C[c:3]1occ[cH:4]1)=N/[OH:2] → NC[C@@:1]1(N=[O:2])C[C@@:3]12OC=C[CH2:4]2 (rearrangement): broken O2-H5; formed C1-C3, C4-H5; activation energy 213 ± 3 kJ/mol

NC/C(=N/[OH:2])[CH2:1][c:3]1ccco1 → NCC(N=[O:2])=[CH2:1].c1co[cH:3]c1 (fragmentation): broken C1-C3, O2-H4; formed C3-H4; activation energy 275 ± 9 kJ/mol

c1coc(C/C(=N\[OH:1])[CH2:2][NH2:3])c1 → [NH3:3].c1coc(CC(N=[O:1])=[CH2:2])c1 (loss of ammonia): broken O1-H4, C2-N3; formed N3-H4; activation energy 299 ± 3 kJ/mol

O/N=C(/C[NH2:1])C[c:2]1occ[cH:3]1 → O/N=C1/C[NH:1][C:2]2(C1)OC=C[CH2:3]2 (rearrangement): broken N1-H4; formed N1-C2, C3-H4; activation energy 332 ± 3 kJ/mol

CC(=O)CC/C(=N/[OH:1])[C:2](=O)[O:3]C → CC(=O)CCC(N=[O:1])=[C:2]=O.C[OH:3] (loss of methanol): broken O1-H4, C2-O3; formed O3-H4; activation energy 213 ± 4 kJ/mol

COC(=O)/C([CH2:1]C[C:3](C)=[O:4])=[N:2]\O → COC(=O)C1=[CH:1]C[C:3](C)([OH:4])[N:2]1O (rearrangement): broken C1-H5; formed N2-C3, O4-H5; activation energy 228 ± 4 kJ/mol

COC(=O)/C([CH2:1]CC(C)=O)=[N:2]\O → COC(=O)/C(=[CH:1]\CC(C)=O)[NH:2]O ([1,3] hydrogen shift): broken C1-H3; formed N2-H3; activation energy 298 ± 4 kJ/mol

COC(=O)/[C:1](CCC(C)=O)=N\[OH:2] → COC(=O)[CH:1](CCC(C)=O)N=[O:2] ([1,3] hydrogen shift): broken O2-H3; formed C1-H3; activation energy 323 ± 4 kJ/mol

CC(=O)CC/C(=[N:1]/O)[C:2](=O)[O:3][CH3:4] → CC(=O)CCC([NH:1]O)=[C:2]=O.[O:3]=[CH2:4] (loss of formaldehyde): broken C2-O3, C4-H5; formed N1-H5; activation energy 338 ± 4 kJ/mol

COC/C(C[Si](C)(C)C)=[N:1]/[OH:2] → COC/C(C[Si](C)(C)C)=[NH+:1]/[O-:2] ([1,2] hydrogen shift): broken O2-H3; formed N1-H3; activation energy 243 ± 3 kJ/mol

C[Si](C)(C)C/C(=[N:1]\O)[CH2:2][O:3][CH3:4] → C[Si](C)(C)CC([NH:1]O)=[CH2:2].[O:3]=[CH2:4] (loss of formaldehyde): broken C2-O3, C4-H5; formed N1-H5; activation energy 254 ± 3 kJ/mol

COC/C(=N/[OH:2])[CH2:1][Si:3](C)(C)C → COCC(N=[O:2])=[CH2:1].C[SiH:3](C)C (fragmentation): broken C1-Si3, O2-H4; formed Si3-H4; activation energy 323 ± 3 kJ/mol

COC/[C:1](C[Si](C)(C)C)=N/[OH:2] → COC[CH:1](C[Si](C)(C)C)N=[O:2] ([1,3] hydrogen shift): broken O2-H3; formed C1-H3; activation energy 371 ± 3 kJ/mol